Isomers, calculated energies in eV (electronic energies, gas phase; best shapes found)

| isomer | energy |
|---|---|
| C=C(/C=C/CC(=O)O)P(C)C | 0.00 |
| CP(C)C1=CC(CC(=O)O)C1 | 0.34 ± 0.03 |
| CP(C)C1=C[C@@H]2C[C@@H](O)O[C@H]12 | 1.11 ± 0.03 |

| isomer | energy |
|---|---|
| CC(=O)CC=O | 0.00 |
| C=C(O)/C=C\O | 0.49 ± 0.01 |
| C=C1OCC1O | 1.37 ± 0.01 |
| O=C1CC1CO | 1.55 ± 0.01 |
| C#CC(O)CO | 1.69 ± 0.01 |
| C=C1OC1CO | 1.85 ± 0.01 |

| isomer | energy |
|---|---|
| C=C/C=C/c1ccc(C(F)(F)F)cc1 | 0.00 |
| C=C/C=C\c1ccc(C(F)(F)F)cc1 | 0.10 ± 0.04 |
| FC(F)(F)c1ccc(C2C=CC2)cc1 | 0.62 ± 0.04 |

| isomer | energy |
|---|---|
| CCC(Cl)NNC(C)=O | 0.00 |
| C[C@@]1(O)CC[C@@H](Cl)NN1 | 0.13 ± 0.03 |
| CC(=O)CCC(Cl)NN | 0.45 ± 0.03 |
| CC1(O)CC[C-](Cl)[NH2+]N1 | 2.72 ± 0.03 |